Loss of methanol, calculated barrier and reaction energy (gas phase, electronic energies; products apart; closed-shell steps only; from a machine-learned potential, ±0.5 kcal/mol)

(barrier, reaction energy; kcal/mol)
COC(=S)OCC(O)OC → CO.COC(=S)OCC=O: 48.6, 17.4
CONCCO → CO.N=CCO: 58.9, -21.9
C=C1C[C@@H](C)[C@@]1(O)OC → C=C1CC(C)C1=O.CO: 42.4, 9.0
COC(N)=C=C1CC1 → CO.NC#CC1=CC1: 79.1, 35.0
C/C=C(\Cl)C(C)(F)OC → C=C/C(Cl)=C(/C)F.CO: 87.4, 25.2
COP(O)CS → CO.O=PCS: 40.6, 36.0